Calculated reactions (gas phase, no zero-point energy; relative to separate molecules; from a machine-learned potential)

{
  "reactant": "C=C/C=C\\[SiH3].C=CC(=C)C",
  "reactions_kcal_mol": [
    {
      "product": "C=C[C@H]1CC=C(C)C[C@H]1[SiH3]",
      "barrier": 23.9,
      "error": 0.7,
      "type": "[4+2] cycloaddition"
    },
    {
      "product": "CC1=CCC(/C=C\\[SiH3])CC1",
      "barrier": 25.4,
      "error": 0.7,
      "type": "[4+2] cycloaddition"
    },
    {
      "product": "C=C[C@]1(C)CC=C[C@@H]([SiH3])C1",
      "barrier": 26.9,
      "error": 0.7,
      "type": "[4+2] cycloaddition"
    }
  ]
}
{
  "reactant": "C=C/C=C/NC(C)=O.C=CC(=C)C",
  "reactions_kcal_mol": [
    {
      "product": "C=C(C)[C@H]1CCC=C[C@@H]1NC(C)=O",
      "barrier": 20.6,
      "error": 0.9,
      "type": "[4+2] cycloaddition"
    },
    {
      "product": "C=CC(/C=N/C(C)=O)C(C)(C)C=C",
      "barrier": 37.4,
      "error": 0.9,
      "type": "addition"
    }
  ]
}
{
  "reactant": "C=C/C=C/[SiH3].CS",
  "reactions_kcal_mol": [
    {
      "product": "CSC/C=C\\C[SiH3]",
      "barrier": 32.7,
      "error": 0.5,
      "type": "addition"
    },
    {
      "product": "C/C=C\\C([SiH3])SC",
      "barrier": 33.5,
      "error": 0.5,
      "type": "addition"
    },
    {
      "product": "C=CCC[SiH3].C=S",
      "barrier": 39.8,
      "error": 0.5
    },
    {
      "product": "C=CC(C[SiH3])SC",
      "barrier": 40.4,
      "error": 0.5,
      "type": "addition"
    },
    {
      "product": "CSC(C)/C=C/[SiH3]",
      "barrier": 40.5,
      "error": 2.1,
      "type": "addition"
    },
    {
      "product": "[CH2-][SH+]C(C)/C=C/[SiH3]",
      "barrier": 44.7,
      "error": 0.5,
      "type": "addition"
    },
    {
      "product": "C=CC(C[SiH3])[SH+][CH2-]",
      "barrier": 46.9,
      "error": 0.5,
      "type": "addition"
    },
    {
      "product": "C=CCC([SiH3])SC",
      "barrier": 48.0,
      "error": 0.5,
      "type": "addition"
    },
    {
      "product": "C/C=C\\C([SiH3])CS",
      "barrier": 52.4,
      "error": 2.1,
      "type": "addition"
    },
    {
      "product": "CC(/C=C/[SiH3])CS",
      "barrier": 53.6,
      "error": 2.1,
      "type": "addition"
    }
  ]
}